Calculated reactions, lowest barriers found (gas phase, no zero-point energy; reactants and products apart)

From BrCCC1=CC1.C/C(N)=C(/N)O

| product | barrier (kcal/mol) | reaction energy (kcal/mol) |
|---|---|---|
| CC(N)(C(N)=O)C1(CCBr)CC1 | 11.7 ± 0.8 | -70.9 ± 0.8 |

---

From C=C(N)/C(=N/C)OC=O

| product | barrier (kcal/mol) | reaction energy (kcal/mol) |
|---|---|---|
| C=C(NC=O)/C(O)=N/C | 42.1 ± 0.6 | -9.3 ± 0.6 |
| CN=C=C(N)COC=O | 48.6 ± 0.6 | 20.6 ± 0.6 |
| CNC1(OC=O)CC1=N | 50.8 ± 0.6 | 33.3 ± 0.6 |
| C=NC(=O)C(=C)N.C=O | 56.1 ± 0.7 | 30.1 ± 0.6 |
| C=N/C(OC=O)=C(\C)N | 79.9 ± 0.6 | 2.6 ± 0.6 |

---

From C=C=NC(C)N(C)CO

| product | barrier (kcal/mol) | reaction energy (kcal/mol) |
|---|---|---|
| C/N=C\O.C=C/N=C/C | 40.5 ± 0.6 | 3.1 ± 0.6 |
| C=C[N-]C(C)[N+](=C)CO | 41.5 ± 0.6 | 34.2 ± 0.6 |
| C=CNC(C)N(C)C=O | 42.5 ± 0.6 | -26.2 ± 0.6 |
| C=C=NC(C)NC.C=O | 43.5 ± 0.6 | 19.4 ± 0.6 |
| C=C/N=C/C.C=NCO | 51.6 ± 0.6 | 13.7 ± 0.6 |

---

From C#C/C=C/S.CC1=NCN1O

| product | barrier (kcal/mol) | reaction energy (kcal/mol) |
|---|---|---|
| C=C(/C=C/S)N1CN(O)C1=C | 39.8 ± 0.8 | -29.1 ± 0.8 |

---

From CCCl.NC(=S)C#CF

| product | barrier (kcal/mol) | reaction energy (kcal/mol) |
|---|---|---|
| NC(S)=C=C(F)CCCl | 48.6 ± 0.6 | -26.7 ± 0.6 |
| CC(Cl)C(F)=C=C(N)S | 49.6 ± 0.6 | -26.7 ± 0.6 |

---

From C/C(N)=C1/C(=O)OC1C

| product | barrier (kcal/mol) | reaction energy (kcal/mol) |
|---|---|---|
| CC(=N)C1=C(O)OC1C | 26.5 ± 0.6 | 24.2 ± 0.6 |
| C/C=C(\C(C)=N)C(=O)O | 32.6 ± 0.6 | -4.7 ± 0.6 |
| CC(N)=C=C=O.CC=O | 60.7 ± 0.6 | 37.9 ± 0.6 |
| CC(=N)[C@@H]1C(=O)O[C@H]1C | 61.0 ± 0.6 | 1.2 ± 0.6 |

---

From CCSC(=N)C=S

| product | barrier (kcal/mol) | reaction energy (kcal/mol) |
|---|---|---|
| C=C.NC(=S)C=S | 43.3 ± 0.5 | 14.0 ± 0.5 |
| CC=S.N=C=CS | 51.0 ± 0.5 | 36.1 ± 0.5 |
| CCSC1=NC1S | 55.0 ± 2.1 | 22.1 ± 0.5 |
| N=C1SCCC1S | 66.3 ± 0.5 | -17.9 ± 0.5 |
| C=C.N=C(S)C=S | 73.5 ± 0.5 | 26.0 ± 0.5 |

---

From C=C1[C@@H](S)[C@]1(O)C(C)C

| product | barrier (kcal/mol) | reaction energy (kcal/mol) |
|---|---|---|
| C/C(C=S)=C(\O)C(C)C | 33.8 ± 2.1 | -30.6 ± 0.6 |
| C=CC.CC1=C(O)C1S | 72.0 ± 0.7 | 35.7 ± 0.6 |

---

From C=C=C=C(C=C)CC

| product | barrier (kcal/mol) | reaction energy (kcal/mol) |
|---|---|---|
| CCC1=CCCC#C1 | 45.6 ± 0.4 | 15.9 ± 0.3 |
| C#C.C=CC#CCC | 69.3 ± 0.3 | 34.8 ± 0.3 |
| C=C=C1/C(=C/C)C1C | 70.4 ± 2.0 | 18.6 ± 0.3 |
| C=C=C(C#CC)CC | 71.6 ± 0.3 | 4.5 ± 0.3 |

---

From CBC(O)=C=O.S=C=NC1CN1

| product | barrier (kcal/mol) | reaction energy (kcal/mol) |
|---|---|---|
| CBC(=C=O)OC(=S)NC1CN1 | 33.4 ± 0.8 | -18.3 ± 0.8 |

---

From OC(Br)CCCCBr

| product | barrier (kcal/mol) | reaction energy (kcal/mol) |
|---|---|---|
| Br.O=CCCCCBr | 28.6 ± 0.6 | 12.2 ± 0.6 |
| Br.O/C=C\CCCBr | 41.1 ± 0.6 | 18.3 ± 0.6 |
| Br.C=CCCC(O)Br | 54.6 ± 0.6 | 21.3 ± 0.6 |
| OC(CBr)CCCBr | 72.5 ± 0.7 | 0.6 ± 0.6 |
| Br/C=C/CCCBr.O | 78.3 ± 0.6 | 17.4 ± 0.6 |

---

From CC1CC1(N)N.CCC(=N)N=N

| product | barrier (kcal/mol) | reaction energy (kcal/mol) |
|---|---|---|
| CC/C(N)=N/NC1(C)CC1(N)N | 43.9 ± 0.9 | -32.4 ± 0.8 |